Loss of hydrogen bromide, calculated (gas phase, electronic energies; products apart; closed-shell steps only; ±0.6 kcal/mol)

(reaction energy; kcal/mol)
C/C(F)=C\C(N)Br>>Br.C=C(F)/C=C/N  17.3
OC(Br)CCCCBr>>Br.O=CCCCCBr  12.2
CCC(Br)(CC)CN>>Br.CCC(=CN)CC  19.3
CCC(=O)O/C(CBr)=N/C>>Br.C=NC(=C)OC(=O)CC  22.1
COC1=C(Br)NOCP1C>>Br.COC1=C=NOCP1C  39.1
CCC(Br)(CO)C(=N)F>>Br.CC/C(=C/O)C(=N)F  5.3
C[Si@]1(C(=N)Cl)C[SiH2]C[C@@H]1CBr>>Br.C=C1C[SiH2]C[Si]1(C)C(=N)Cl  19.3
CC(=C\CCl)/N=C(\F)CCBr>>Br.C=C/C(F)=N/C(C)=C/CCl  19.2
CC1CC(Br)=NC=C1S>>Br.CC1C=C=NC=C1S  62.8
ClC1[C@H](Br)[C@H]1Br>>Br.ClC1C=C1Br  36.6